Computed reactions, easiest found (gas phase, electronic energies; relative to separate molecules; closed-shell steps only; from a machine-learned potential, ±0.5 kcal/mol)

product, barrier, reaction energy (kcal/mol)

Reactions of CC(C)(C)C1CO1.O=CO
CC(C)(C)C(CO)C(=O)O	68	-37
CC(C)(C)C1(C(O)O)CO1	82	-2